Reactions found by calculation (gas phase, electronic energies; products in contact; ±0.6 kcal/mol)

O=CC(C(=[OH+])[OH:1])[N+]([O-])=[O:2]>>O=CC(C(O)=[O:1])[N+](=O)[OH:2]
broken O1–H3; formed H3–O2
barrier 9 kcal/mol, ΔE 2 kcal/mol

[O-][N+]([CH:1](C=[O:2])[C:3]([OH:4])=[OH+:5])=[O:6]>>O=[N+](/[CH:1]=C/[OH:2])[OH:6].[C:3](=[O:4])=[O:5]
broken C1–C3, O4–H7, O5–H8; formed O2–H7, H8–O6
barrier 24 kcal/mol, ΔE -20 kcal/mol